Easiest reactions found, calculated (gas phase, electronic energies; products apart; closed-shell steps only; ±3 kJ/mol)

Start: C=C=C(NCC)O/C=C/C

| product | barrier (kJ/mol) | reaction energy (kJ/mol) |
|---|---|---|
| CCNC#CCC(C)C=O | 137 | -59 |
| C=C=C=NCC.CCC=O | 195 | 45 |
| C=C.C=CC(=N)O/C=C/C | 197 | -25 |
| C#CC.C=CC(=O)NCC | 201 | -63 |
| CC#CNCC.CC=C=O | 228 | 39 |
| C=C1/C(=N\CC)OC1CC | 245 | -114 |

* * *

Start: NC(S)(S)/C=C\S

| product | barrier (kJ/mol) | reaction energy (kJ/mol) |
|---|---|---|
| NC(=S)/C=C\S.S | 91 | -23 |
| N/C(S)=C/C=S.S | 105 | 22 |
| [NH3+]C([S-])(S)/C=C\S | 127 | 73 |
| N=C(S)/C=C\S.S | 176 | 40 |

* * *

Start: NC(CCP)NO

| product | barrier (kJ/mol) | reaction energy (kJ/mol) |
|---|---|---|
| N=CCCP.NO | 248 | 79 |
| N=C(N)CCP.O | 266 | -149 |